Calculated relative energies of isomers, kcal/mol (gas phase, electronic energies; best shapes found; from a machine-learned potential, ±0.8 kcal/mol)

C=C[C@]1([C@@](C)(F)N(N)[SiH3])NP1 < C=C[C-]([NH+]=P)C(C)(F)N(N)[SiH3] < C=CC(=[PH]=N)C(C)(F)N(N)[SiH3]
0.0, 3.8, 13.6